Isomers, calculated energies in kJ/mol (electronic energies, gas phase; best shapes found; machine-learned potential)

O=C=C1C=CC=NN1  0
O=C=C1CC=CN=N1  4 ± 2
O=C=C1C2CC=NN12  102 ± 2
O=C=C1CC=C=[NH+][N-]1  167 ± 2
O=C1C2=NN=CC1C2  183 ± 3

NC1C(=O)C=CC([O-])=C1OC(F)(F)F  0
NC1C=C([O-])C(OC(F)(F)F)=CC1=O  2 ± 4
NC1([O-])C=CC(=O)C(OC(F)(F)F)=C1  42 ± 4

CCC(=O)CSC  0
CC(C)C1(O)CS1  34 ± 2
C/C=C(\O)CSC  36 ± 2
C=C(O)C(C)SC  38 ± 2

C/C=C\C1[SiH2]C(NC)=NS1  0
C/C=C\C1[SiH2]/C(=N\C)NS1  39 ± 3
C/C=C\C1[SiH]=C(NC)NS1  110 ± 3
C/C=C\C/[SiH]=C(\N=S)NC  175 ± 9

CC(=O)C[C+](C)C1CC1  0
C=C(CC(C)=[OH+])C1CC1  6 ± 2
C=C(O)C[C+](C)C1CC1  33 ± 2

CCC/C=C/C(=O)COC(C)=O  0
CCC/C=C\C(=O)COC(C)=O  6 ± 2
C=C(/C=C(\O)COC(C)=O)CC  23 ± 2
CC(=O)OC/C(O)=C/C1CCC1  63 ± 2
CC(=O)O/C(=C\C1CCC1)CO  92 ± 2